Computed reactions, easiest found (gas phase, no zero-point energy; products apart; closed-shell steps only; ±0.8 kcal/mol)

product, reaction energy, barrier (kcal/mol)

Start: CO[C@H](/C=C/O)[C@H](Br)C(C)C
Br.COC(C=C(C)C)/C=C/O	19.0	52.1
C=O.CC(C)C(Br)/C=C/CO	12.2	52.1
Br.COC(/C=C/O)=C/C(C)C	13.1	52.7
CO[C@H](CC=O)[C@H](Br)C(C)C	-7.4	62.2
C#C[C@@H](OC)[C@H](Br)C(C)C.O	28.3	85.1
CO[C@H]1[C@H](Br)C(C)(C)[C@H]1CO	-1.7	103.3
CO[C@@H]1C[C@H](O)C[C@@H](C)[C@H]1Br	-20.5	106.0

---

Start: CC(=O)C(=S)C#CC(C)F
CC(F)=C=C1C(=S)C1(C)O	37.5	63.8
C=C=O.CC(F)C=C=C=S	25.5	65.0
C=C(O)C(=S)C#CC(C)F	1.8	70.3